Computed reactions and their energies (gas phase, electronic energies; products apart; ±2 kJ/mol)

reaction, reaction energy (kJ/mol)
CC(=O)CC(O)c1ccc(C)cc1 -> C=C(C)O.Cc1ccc(C=O)cc1 | 97
CC(=O)CC(O)c1ccc(C)cc1 -> CC1=C[C@H]2C3=C[C@@H]1O[C@]2(C)C[C@@H]3O | 221